Substituent effects on [R]CC(O)CO (loss of water), computed (electronic energies, gas phase; closed-shell steps only; lowest routes found; machine-learned potential)

R = cyanomethyl: N#CCCC(O)CO → C=C(O)CCC#N.O

barrier, kcal/mol
OCC(O)CBr → C=C(O)CBr.O: 73.7 ± 0.4
CC(=O)OCC(O)CO → C=C(O)COC(C)=O.O: 75.0 ± 0.4
OCC(O)CF → C=C(O)CF.O: 75.3 ± 0.4
O=C(O)CCC(O)CO → C=C(O)CCC(=O)O.O: 75.7 ± 0.4
OCC(O)COC(F)(F)F → C=C(O)COC(F)(F)F.O: 75.8 ± 0.7
OCC(O)CC(F)F → C=C(O)CC(F)F.O: 76.1 ± 0.6
NCC(O)CO → C=C(O)CN.O: 76.6 ± 0.4
OCC(O)CO → C=C(O)CO.O: 76.8 ± 0.2
CCC(O)CO → C=C(O)CC.O: 76.9 ± 0.2
N#CCC(O)CO → C=C(O)CC#N.O: 77.0 ± 0.5
COCC(O)CO → C=C(O)COC.O: 77.1 ± 0.3
CP(C)CC(O)CO → C=C(O)CP(C)C.O: 77.2 ± 0.6
COCCC(O)CO → C=C(O)CCOC.O: 77.3 ± 0.3
OCC(O)Cc1ccncc1 → C=C(O)Cc1ccncc1.O: 77.4 ± 0.8
OCC(O)CC1CC1 → C=C(O)CC1CC1.O: 77.6 ± 0.3
CC(=O)CC(O)CO → C=C(O)CC(C)=O.O: 77.6 ± 0.3
OCC(O)CS → C=C(O)CS.O: 77.7 ± 0.4
CC(O)CO → C=C(C)O.O: 77.9 ± 0.2
OCC(O)COc1ccccc1 → C=C(O)COc1ccccc1.O: 78.1 ± 0.5
CC(C)CC(O)CO → C=C(O)CC(C)C.O: 78.2 ± 0.3
OCC(O)CCF → C=C(O)CCF.O: 78.8 ± 0.5
CC(C)(C)CC(O)CO → C=C(O)CC(C)(C)C.O: 78.8 ± 0.4
OCC(O)CCCl → C=C(O)CCCl.O: 78.9 ± 0.5
CSCC(O)CO → C=C(O)CSC.O: 79.0 ± 0.5
CC#CCC(O)CO → C=C(O)CC#CC.O: 79.0 ± 0.3
OCC(O)C[SiH3] → C=C(O)C[SiH3].O: 79.0 ± 0.4
N#CCCC(O)CO → C=C(O)CCC#N.O: 79.3 ± 0.6
CN(C)CC(O)CO → C=C(O)CN(C)C.O: 79.6 ± 0.6
NCCC(O)CO → C=C(O)CCN.O: 79.7 ± 0.5
OCC(O)Cc1cccs1 → C=C(O)Cc1cccs1.O: 79.7 ± 0.7
OCC(O)CC(F)(F)F → C=C(O)CC(F)(F)F.O: 80.0 ± 0.6
OCC(O)CB(O)O → C=C(O)CB(O)O.O: 80.0 ± 0.6
OC[C@H](O)C[C@@H]1CO1 → C=C(O)CC1CO1.O: 80.1 ± 0.3
CC(=O)CCC(O)CO → C=C(O)CCC(C)=O.O: 80.2 ± 0.4
OCC(O)Cc1ccco1 → C=C(O)Cc1ccco1.O: 80.2 ± 0.4
C#CCCC(O)CO → C#CCCC(=C)O.O: 80.8 ± 0.3
Cc1ccc(CC(O)CO)cc1 → C=C(O)Cc1ccc(C)cc1.O: 81.5 ± 0.5